Calculated relative energies of isomers, eV (gas phase, electronic energies; best shapes found; ±0.018 eV)

COC(=O)CC(=O)C(=O)O < COC(=O)/C=C(/O)C(=O)O < COC1(O)CC(=O)C(=O)O1 < CO/C(O)=C/C(=O)C(=O)O < COC(=O)CC1(O)OC1=O
0.00, 0.33, 0.62, 0.64, 1.25

---

CC(NC=N)N(P)N(C)S < CC(N)N(P)N(C)SC=N < CC(N)N([PH-])[NH+](C)SC=N
0.00, 0.25, 2.03